[R]CC(=O)N=CC(C)=O ([1,3] hydrogen shift): calculated barriers against R (gas phase, no zero-point energy; closed-shell steps only; lowest routes found; ±3 kJ/mol)

R = oxiranyl: CC(=O)/C=N/C(=O)CC1CO1 → CC(=O)/C=N/C(O)=C\C1CO1

barrier relative to R = H, reaction energy (kJ/mol)
R = carbamoyl, -36, 48
R = formyl, -24, 26
R = mercapto, -23, 45
R = oxiranyl, -11, 43
R = H, 0, 73
(R = H: 289 kJ/mol)